Computed activation energies (gas phase, no zero-point energy)

reaction, barrier (eV)
C=C1O/C(=C\N=O)SN1C >> [CH2-][N+]1=C(C)O/C(=C\N=O)S1  2.29 ± 0.03
C=C1O/C(=C\N=O)SN1C >> C=C1OC(=C=NO)SN1C  2.32 ± 0.03
C=C1O/C(=C\N=O)SN1C >> C#CN(C)S/C(O)=C/N=O  2.35 ± 0.03
C=C1O/C(=C\N=O)SN1C >> CN1S[C@@]23C=NOC[C@@]12O3  2.36 ± 0.04
C=C1O/C(=C\N=O)SN1C >> C=C([O-])N(C)[S+]=C=CN=O  2.71 ± 0.09
COC1(Cl)CCP(Cl)C1 >> COC1=CP(Cl)CC1.Cl  1.31 ± 0.03
COC1(Cl)CCP(Cl)C1 >> COC1=CCP(Cl)C1.Cl  1.38 ± 0.03
COC1(Cl)CCP(Cl)C1 >> COC1(Cl)C=PCC1.Cl  2.55 ± 0.03
COC1(Cl)CCP(Cl)C1 >> COC1(Cl)CC=PC1.Cl  2.75 ± 0.03
COC1(Cl)CCP(Cl)C1 >> CO[C@@H]1CP(Cl)C[C@@H]1Cl  2.96 ± 0.03
COC1(Cl)CCP(Cl)C1 >> CO.ClC1=CCP(Cl)C1  3.27 ± 0.03
CC(Cl)(C=C=S)OCN >> C/C(=C/C=S)OC(N)Cl  1.23 ± 0.03
CC(Cl)(C=C=S)OCN >> CC(=C=C=S)OCN.Cl  1.38 ± 0.03
CC(Cl)(C=C=S)OCN >> CC(Cl)(C#CS)OCN  2.75 ± 0.03
NC/C(N=S)=C1\CO1 >> C=C1OSN=C1CN  0.61 ± 0.09
CC(C)(N)C(O)S >> CC(C)(N)C=S.O  1.85 ± 0.02
CC(C)(N)C(O)S >> CC(C)(N)C=O.S  2.11 ± 0.02
CC(C)(N)C(O)S >> CC(C)([NH3+])[C-](O)S  2.85 ± 0.02
CC(C)(N)C(O)S >> CC(C)N.OC=S  3.01 ± 0.02
CC(C)(N)C(O)S >> C[C@@H](O)[C@@](C)(N)S  3.08 ± 0.02
CC(C)(N)C(O)S >> CC(C)N.O=CS  3.96 ± 0.02
C=C(CC1CC1)C(=O)Cl >> O=C=C(CCl)CC1CC1  2.06 ± 0.03
C=C(CC1CC1)C(=O)Cl >> C=C1CC(Cl)CCC1=O  2.47 ± 0.03
C=C(CC1CC1)C(=O)Cl >> O=C(Cl)[C@@]12CCC[C@@H]1C2  2.82 ± 0.09
C=C(CC1CC1)C(=O)Cl >> C[C@@]1(C(=O)Cl)C[C@H]2C[C@H]21  3.09 ± 0.09
C=C(CC1CC1)C(=O)Cl >> C=C(/C=C/CC)C(=O)Cl  3.31 ± 0.09
C=C(CC1CC1)C(=O)Cl >> C=C=CC1CC1.O[C]Cl  4.39 ± 0.03